Calculated start, saddle point and product (gas phase, no zero-point energy; from a machine-learned potential, ±2 kJ/mol)

CC(=O)OCCS → CC1(O)OCCS1

15
reactant, positions in Å
C 2.0 0.1 1.5
C 1.1 -0.5 0.5
O 1.4 -1.1 -0.5
O -0.2 -0.2 0.8
C -1.2 -0.6 -0.2
C -1.7 0.6 -0.9
S -0.5 1.5 -1.8
H 2.7 -0.7 1.8
H 2.6 0.9 1.0
H 1.5 0.5 2.3
H -2.0 -1.1 0.4
H -0.8 -1.4 -0.9
H -2.2 1.3 -0.3
H -2.5 0.2 -1.6
H 0.0 0.5 -2.5

15
transition state, 167 kJ/mol above the reactant
C 1.9 0.4 1.2
C 0.9 -0.2 0.3
O 1.3 -0.8 -0.8
O -0.3 -0.4 0.8
C -1.3 -0.8 -0.1
C -1.7 0.5 -0.9
S -0.3 1.4 -1.5
H 2.6 -0.4 1.5
H 2.5 1.1 0.6
H 1.4 0.9 2.0
H -2.1 -1.2 0.5
H -1.0 -1.6 -0.8
H -2.3 1.2 -0.2
H -2.4 0.2 -1.7
H 0.7 -0.2 -1.5

15
product, 24 kJ/mol relative to the reactant
C 1.8 0.6 0.9
C 0.8 -0.0 -0.0
O 1.5 -0.8 -0.9
O -0.2 -0.7 0.7
C -1.3 -0.9 -0.0
C -1.7 0.5 -0.5
S -0.1 1.2 -1.0
H 2.3 -0.2 1.5
H 2.5 1.2 0.4
H 1.2 1.3 1.7
H -2.1 -1.3 0.6
H -1.2 -1.6 -0.9
H -2.2 1.1 0.2
H -2.4 0.5 -1.4
H 1.1 -0.9 -1.7

Bond lengths, start to saddle to product (Å; atoms in order): S7-H15 1.34, 1.84, 2.54; C2-S7 3.42, 2.65, 1.86; O3-H15 2.92, 1.08, 0.96